Calculated reaction path (gas phase, electronic energies; from a machine-learned potential, ±5 kJ/mol)

O[C@@H]1C[C@@H]2ON12 → O/C=N/C1CO1

Reactant (Å):
O 1.30 -1.44 0.46
C 0.84 -0.41 -0.33
C 0.29 0.88 0.32
C -1.03 0.47 -0.27
O -1.36 -0.78 0.23
N -0.50 -0.69 -0.99
H 0.58 -1.68 1.06
H 1.56 -0.24 -1.12
H 0.73 1.78 -0.11
H 0.32 0.94 1.41
H -1.83 1.09 -0.66

Transition state (Å), 230 kJ/mol above it:
O 1.43 -1.90 -0.06
C 0.85 -0.75 -0.39
C 0.13 1.27 0.48
C -0.97 0.49 -0.13
O -1.47 -0.47 0.70
N -0.43 -0.72 -0.75
H 0.73 -2.51 0.19
H 1.55 0.02 -0.68
H 0.79 1.85 -0.15
H 0.01 1.61 1.50
H -1.72 1.03 -0.72

Product (Å), at -157 kJ/mol:
O 1.62 -2.16 -0.43
C 0.99 -0.98 -0.34
C -0.35 1.44 0.66
C -0.82 0.42 -0.28
O -1.55 0.69 0.90
N -0.27 -0.89 -0.38
H 0.94 -2.83 -0.52
H 1.69 -0.16 -0.23
H -0.49 2.49 0.45
H 0.46 1.19 1.34
H -1.33 0.73 -1.18

Bond lengths, start to saddle to product (Å; atoms in order): C2–C3 1.55, 2.32, 2.94; O5–N6 1.50, 1.80, 2.40; C3–O5 2.35, 2.38, 1.44